Isomers by computed energy, kJ/mol (gas phase, electronic energies; best shapes found; machine-learned potential, ±2 kJ/mol)

C=CC1=C(Cl)CS1 < C/C=C1/SC=C1Cl < CC=C=C(Cl)C=S
0, 19, 61

---

O=BN1CCC1=O < O=[B-]1[NH+]=CCC1=O < O=C1CCN2OB12 < OC1=CCN2OB12
0, 93, 370, 392